Easiest reactions found, calculated (gas phase, electronic energies)

Reactions of C/N=C(/C#N)N1BO1

| product | barrier (eV) | reaction energy (eV) | kind |
|---|---|---|---|
| C=N/C(C#N)=N\BO | 0.64 ± 0.09 | -2.81 ± 0.02 |  |